[3,3] sigmatropic shift, calculated reaction energy (electronic energies, gas phase; closed-shell steps only)

reaction energy in kJ/mol
O=NCC1C=C(S)C1>>C=NOC1(S)C=CC1  -14 ± 2
C=C1SC2CN1P(C)C2=O>>CP1C2=CCN1C(=S)CO2  292 ± 3
C=C/C=C(/Cl)C(=O)Cc1ccccc1>>C=C[C@H](C(Cl)=C=O)[C@@H]1C=CC=CC1=C  187 ± 4
CC1N=COC(=S)S1>>C/C=N/C1OC(=S)S1  45 ± 2
[O-]c1c[n+]#co1>>[C-]#[N+]C1OC1=O  -46 ± 2
CN(SC(=O)F)/C(N)=C\Cl>>C/N=C(/N)C(Cl)OC(F)=S  14 ± 3
C#CONC1=C(S)C1>>N=C1CC1(S)C=C=O  -380 ± 2
C=C/C=C(/Cl)C(=O)CC#N>>C=C=NC(C=C)C(Cl)=C=O  178 ± 3
O=C(F)OC1(F)C=C1>>O=C(F)OC1C=C1F  38 ± 2
C#C[C@H](C)[C@@H](Br)N=C>>CC=C=CC/N=C/Br  -8 ± 2
C=C1CC2NC2=C(C)SN1>>CC(=S)[C@]12CC(=N)C[C@H]1N2  -146 ± 3
C=C1O[C@H](C#N)[C@@H](O)S1>>O=C1CN=C=CC(O)S1  88 ± 3